Easiest reactions found, calculated (electronic energies, gas phase; reactants and products apart)

Reactant: C=CC=C.CC(=O)OC(=O)CB(O)O
Product: C=CC(C)O/C(=C\B(O)O)OC(C)=O
Barrier: 45.6 ± 1.0 kcal/mol
Reaction energy: 0.1 ± 1.0 kcal/mol

Reactant: C=CC=C.CC(=O)OC(=O)CB(O)O
Product: C=CCCOB(O)CC(=O)OC(C)=O
Barrier: 59.3 ± 1.0 kcal/mol
Reaction energy: -9.8 ± 1.0 kcal/mol

Reactant: C=CC=C.CC(=O)CC(=O)OC(C)=O
Product: C=CC(C)OC(=C)OC(=O)CC(C)=O
Barrier: 45.7 ± 0.6 kcal/mol
Reaction energy: 7.7 ± 0.6 kcal/mol

Reactant: C=CC=C.CC(=O)CC(=O)OC(C)=O
Product: C=C=CCC(O)(CC(C)=O)OC(C)=O
Barrier: 48.8 ± 0.6 kcal/mol
Reaction energy: 2.5 ± 0.6 kcal/mol

Reactant: C=CC=C.C=CCCC(=O)OC(C)=O
Product: C=CCCC1(OC(C)=O)CC=CCO1
Barrier: 29.4 ± 0.6 kcal/mol
Reaction energy: -17.5 ± 0.6 kcal/mol

Reactant: C=CC=C.C=CCCC(=O)OC(C)=O
Product: C=CCCC(=O)OC(=O)CC(C)C=C
Barrier: 52.9 ± 2.1 kcal/mol
Reaction energy: -20.1 ± 0.6 kcal/mol

Reactant: C=CC=C.CC(=O)OC(=O)CCCl
Product: C=C=CCC(C)(O)OC(=O)CCCl
Barrier: 49.7 ± 0.9 kcal/mol
Reaction energy: 1.5 ± 0.9 kcal/mol

Reactant: C=CC=C.CC(=O)OC(=O)CCCl
Product: C=C/C=C\C(C)=O.O=C(O)CCCl
Barrier: 52.0 ± 0.9 kcal/mol
Reaction energy: -4.4 ± 0.9 kcal/mol

Reactant: C=CC=C.COC(=O)CC(=O)OC(C)=O
Product: COC1(CC(=O)OC(C)=O)CC=CCO1
Barrier: 40.4 ± 0.6 kcal/mol
Reaction energy: -9.7 ± 0.6 kcal/mol

Reactant: C=C/C=C/OC.CC(=O)OC(C)=O
Product: C=C(OCC/C=C/OC)OC(C)=O
Barrier: 50.6 ± 0.6 kcal/mol
Reaction energy: 7.4 ± 0.5 kcal/mol

Reactant: C=C/C=C/OC.CC(=O)OC(C)=O
Product: C=CC(COC)CC(=O)OC(C)=O
Barrier: 62.7 ± 2.1 kcal/mol
Reaction energy: -15.6 ± 0.5 kcal/mol